Easiest reactions found, calculated (gas phase, no zero-point energy; products apart; ±0.6 kcal/mol)

{"reactant": "CO/C(C)=N\\C(C)(C)O", "reactions_kcal_mol": [{"product": "CC#N.CC(C)=O.CO", "barrier": 42, "reaction_energy": 15}, {"product": "CC(C)=O.COC(C)=N", "barrier": 44, "reaction_energy": 2, "type": "loss of acetone"}, {"product": "C=C=NC(C)(C)O.CO", "barrier": 68, "reaction_energy": 32, "type": "loss of methanol"}, {"product": "COC(C)(C)/N=C(/C)O", "barrier": 72, "reaction_energy": -7}]}

---

{"reactant": "CC(=N)/C=N/C(N)=O", "reactions_kcal_mol": [{"product": "CC(=N)/C=[NH+]/C(=N)[O-]", "barrier": 47, "reaction_energy": 29, "type": "[1,3] hydrogen shift"}, {"product": "CC(=N)/C=N/C(=N)O", "barrier": 51, "reaction_energy": 15, "type": "[1,3] hydrogen shift"}, {"product": "C.N#C/C=N/C(N)=O", "barrier": 104, "reaction_energy": 12, "type": "loss of methane"}, {"product": "C=NC(N)=O.CC#N", "barrier": 105, "reaction_energy": 11}]}